Calculated relative energies of isomers, eV (gas phase, electronic energies; best shapes found; ±0.02 eV)

| isomer | energy |
|---|---|
| S=CC1CCCO1 | 0.00 |
| S[C@H]1[C@H]2CO[C@@H]1C2 | 0.48 |
| OC[C@H]1C=C[C@H]1S | 0.69 |
| SCC1C=[O+][CH-]C1 | 2.01 |